Calculated reactions, lowest barriers found (electronic energies, gas phase; products apart)

reaction, barrier, reaction energy (kcal/mol)
CC/N=C(/NC)SS/C=N/C>>CCN=C=NC.CNC=S=S  31.2 ± 0.8  20.2 ± 0.8
CC/N=C(/NC)SS/C=N/C>>CC/N=C(\S[S-])[NH+](C)/C=N/C  40.9 ± 0.8  18.8 ± 0.8
CC/N=C(/NC)SS/C=N/C>>C/N=C/SS.CCN=C=NC  45.9 ± 0.8  26.8 ± 0.8
CC/N=C(/NC)SS/C=N/C>>CCN/C(=N/C)SS/C=N/C  49.3 ± 0.8  0.3 ± 0.8
CC/N=C(/NC)SS/C=N/C>>CC/N=C(/NC)SN(C)C=S  52.0 ± 2.1  4.6 ± 0.8